Lowest calculated barriers found (gas phase, electronic energies; relative to separate molecules; ±0.6 kcal/mol)

CO.N=CC(F)(F)F
- COC(N)C(F)(F)F: energy change -20.1 kcal/mol, activation energy 40.0 kcal/mol